Computed reactions and their energies (gas phase, no zero-point energy; products apart, ions in contact; closed-shell steps only; from a machine-learned potential)

Start: CC(C)(C)[S+]=C=S

| product | reaction energy (kcal/mol) | kind |
|---|---|---|
| CC(C)(C)C1=[S+]S1 | 16.0 ± 0.5 |  |
| CC(=S)[S+]=C(C)C | 6.9 ± 0.5 | [1,3] shift of a group |
| C/[S+]=C1/SC1(C)C | 2.7 ± 0.5 |  |
| C[S+]=C(C)C.[C-]#[S+] | 31.5 ± 0.5 |  |


Start: N#C[C@@H]1C=C[C@@H](c2ccc(F)cc2)C=C1

| product | reaction energy (kcal/mol) | kind |
|---|---|---|
| N#CC1=CCC(c2ccc(F)cc2)C=C1 | -4.0 ± 1.1 | [1,3] hydrogen shift |


Start: CO[N+](=O)OCO

| product | reaction energy (kcal/mol) | kind |
|---|---|---|
| C=[OH+].CO[N+](=O)[O-] | 1.1 ± 0.5 | dissociation |
| C=[OH+].O=NOCO | -23.8 ± 0.5 |  |
| C=O.OC/[O+]=N\O | -22.9 ± 0.5 | loss of formaldehyde |
| CON([O-])[O+]=C=[OH+].[H][H] | 73.8 ± 0.5 | loss of hydrogen |


Start: C[BH2-][OH+]CC(C)=N

| product | reaction energy (kcal/mol) | kind |
|---|---|---|
| CBO.CC(C)=N | -37.3 ± 0.5 |  |